Calculated reactions, lowest barriers found (gas phase, electronic energies; relative to separate molecules; products apart, ions in contact; closed-shell steps only)

reaction, barrier, reaction energy (kcal/mol)
COC(=O)[C@H]1[C@@H](C)C[C@H]1C -> C/C=C\C(=O)OC.C=CC | 70.8 ± 2.0 | 21.0 ± 0.4
COC(=O)[C@H]1[C@@H](C)C[C@H]1C -> C=CCC(C)CC(=O)OC | 82.9 ± 0.4 | -1.8 ± 0.4
COC(=O)[C@H]1[C@@H](C)C[C@H]1C -> C=CC(C(=O)OC)C(C)C | 98.4 ± 0.4 | -1.8 ± 0.4
CS(=O)(=O)CS(=O)(=O)Cl -> CS(=O)(O)=CS(=O)(=O)Cl | 54.9 ± 0.7 | 28.8 ± 0.6
CS(=O)(=O)CS(=O)(=O)Cl -> CS(=O)(=O)C=S(=O)=O.Cl | 58.4 ± 0.6 | 35.6 ± 0.7
CS(=O)(=O)CS(=O)(=O)Cl -> CS(=O)(=O)C=S(=O)(O)Cl | 62.0 ± 0.6 | 38.4 ± 0.6
CS(=O)(=O)CS(=O)(=O)Cl -> C=S(=O)(O)CS(=O)(=O)Cl | 65.2 ± 0.6 | 44.2 ± 0.6
C/C=N/[C@]12CCO[C@H]1S2 -> CC#[N+][C-]1CCOC1S | 45.5 ± 0.6 | 35.2 ± 0.6
C/C=N/[C@]12CCO[C@H]1S2 -> C/C=N/C1CCOC1=S | 51.2 ± 0.6 | -7.7 ± 0.6
C/C=N/[C@]12CCO[C@H]1S2 -> C/C=N/C1=CCOC1S | 52.9 ± 0.6 | 5.9 ± 0.6
C/C=N/[C@]12CCO[C@H]1S2 -> CC/N=C1/CCOC1=S | 58.7 ± 0.6 | -3.4 ± 0.6
C/C=N/[C@]12CCO[C@H]1S2 -> C=CN[C@]12CCO[C@H]1S2 | 70.3 ± 0.6 | 7.0 ± 0.7
C=C/C(=C/C)C(N)=O -> C=CC(C=C)=C(N)O | 36.9 ± 0.6 | 18.8 ± 0.6
C=C/C(=C/C)C(N)=O -> C=CC1(C(N)=O)CC1 | 66.4 ± 2.1 | 6.3 ± 0.6
C=C/C(=C/C)C(N)=O -> C=CC1(CC)NC1=O | 70.7 ± 0.6 | 34.2 ± 0.6
C=C/C(=C/C)C(N)=O -> C/C=C1/CCNC1=O | 84.7 ± 0.6 | -12.0 ± 0.6
C=C1C=CP(C)S1 -> C/P=C/C=C1/CS1 | 54.6 ± 0.5 | 40.4 ± 0.5
C=C1C=CP(C)S1 -> C=P/C=C\C(C)=S | 59.7 ± 0.5 | 35.0 ± 0.5
C=C1C=CP(C)S1 -> C=P/C=C\C(=C)S | 67.9 ± 0.5 | 39.7 ± 0.5
C=C1C=CP(C)S1 -> CP1SC2=CC1C2 | 92.7 ± 0.6 | 76.3 ± 0.5
BC(C)(O)CN.COC1N[SiH2]1 -> C1=N[SiH2]1.C[OH+][BH2-]C(C)(O)CN | 57.4 ± 0.8 | -6.5 ± 0.8
C=CC(=O)N(C)C=O -> C[N+]1=COCC=C1[O-] | 34.8 ± 0.6 | 33.0 ± 0.6
C=CC(=O)N(C)C=O -> C=[N+](C=O)/C([O-])=C\C | 60.1 ± 0.6 | 53.6 ± 0.6
C=CC(=O)N(C)C=O -> C/N=C/O.C=C=C=O | 60.5 ± 0.6 | 62.0 ± 0.6
C=CC(=O)N(C)C=O -> CC=C=O.CN=C=O | 62.0 ± 0.6 | 23.9 ± 0.6
C=CC(=O)N(C)C=O -> CN1C(=O)[C@H]2C[C@@H]1O2 | 80.3 ± 0.6 | 30.0 ± 0.6
C=CC(=O)N(C)C=O -> C=C=C=O.CNC=O | 84.8 ± 0.6 | 50.5 ± 0.6
C=CC(=O)N(C)C=O -> CC1C(=O)N(C)C1=O | 88.1 ± 0.6 | -9.9 ± 0.6
NC1NOCN1OBr -> NC1NOC[N+]1=O.[Br-] | 22.8 ± 2.3 | 15.1 ± 2.1
NC1NOCN1OBr -> NC1=NCON1.OBr | 50.0 ± 0.6 | -25.9 ± 0.6
NC1NOCN1OBr -> NC(N=O)NOCBr | 54.0 ± 2.1 | -7.8 ± 0.6
CNC(=O)N=S.FC12CN1CO2 -> CN/C(O)=N/S[C@H]1N2CO[C@@]12F | 23.6 ± 2.2 | -32.6 ± 2.2
C/C(Br)=C1/ONC1N=O -> CC(Br)(N=O)C(=O)C=N | 25.4 ± 2.1 | -54.8 ± 0.6
C/C(Br)=C1/ONC1N=O -> CC(Br)(N=O)C1=CNO1 | 26.2 ± 2.1 | 3.5 ± 0.7
C/C(Br)=C1/ONC1N=O -> C/C(Br)=C1/ON/C1=N/O | 61.8 ± 0.6 | -18.0 ± 0.6
C=C1OCN(O)C1=O -> C=C1OC[NH+]([O-])C1=O | 58.6 ± 0.6 | 32.6 ± 0.6
C=C1OCN(O)C1=O -> C=C1OC=NC1=O.O | 65.5 ± 0.6 | -30.8 ± 0.6
C=C1OCN(O)C1=O -> CC12OCN(O1)C2=O | 75.2 ± 0.6 | 21.1 ± 0.6
C=C1OCN(O)C1=O -> Cc1oc[n+](O)c1[O-] | 76.8 ± 0.7 | 9.6 ± 0.6
C=C1OCN(O)C1=O -> C=C(C=O)O/C=N/O | 84.3 ± 0.6 | 17.2 ± 0.6
C=C1OCN(O)C1=O -> C#CC(=O)N(O)CO | 89.1 ± 0.6 | 26.0 ± 0.6
OPSS.S[C@H](Br)[C@@H]1CO1 -> O[PH]1(SS)OCC1C(S)Br | 40.4 ± 0.8 | -34.2 ± 0.7